[R]CC(=O)F with water (addition): computed barriers for 16 substituents R (gas phase, no zero-point energy; relative to separate molecules; lowest routes found; machine-learned potential)

R = methoxymethyl: COCCC(=O)F.O → COCCC(O)(O)F

barrier, kJ/mol
O.O=C(F)CC1CO1 → OC(O)(F)CC1CO1: 148 ± 2
O.O=C(F)CO → OCC(O)(O)F: 157 ± 2
O.O=C(F)CCO → OCCC(O)(O)F: 168 ± 2
COCCC(=O)F.O → COCCC(O)(O)F: 184 ± 2
O.O=C(F)Cc1ccccc1 → OC(O)(F)Cc1ccccc1: 164 ± 3
CC(=O)F.O → CC(O)(O)F: 167 ± 2
O.O=C(O)CCC(=O)F → O=C(O)CCC(O)(O)F: 167 ± 3
NC(=O)CC(=O)F.O → NC(=O)CC(O)(O)F: 154 ± 2
CC(=O)CCC(=O)F.O → CC(=O)CCC(O)(O)F: 169 ± 3
NCCC(=O)F.O → NCCC(O)(O)F: 180 ± 2
CC(C)CC(=O)F.O → CC(C)CC(O)(O)F: 174 ± 2
O.O=C(F)Cc1ccc(F)cc1 → OC(O)(F)Cc1ccc(F)cc1: 171 ± 4
O.O=C(O)CC(=O)F → O=C(O)CC(O)(O)F: 155 ± 2
CC(C)(C)CC(=O)F.O → CC(C)(C)CC(O)(O)F: 171 ± 3
O.O=C(F)COC(F)(F)F → OC(O)(F)COC(F)(F)F: 157 ± 3
NCC(=O)F.O → NCC(O)(O)F: 165 ± 2